Calculated reactions and barriers (electronic energies, gas phase; machine-learned potential, ±5 kJ/mol)

OC(/[CH:1]=C\C=[O:2])[c:3]1ccc(C(F)(F)F)c[cH:4]1 → O[C@@H]1[C@H:1]2C=C[O:2][C@@H:4]3C=C(C(F)(F)F)C=C[C@:3]123 (rearrangement): formed C1–C3, O2–C4; activation energy 215 kJ/mol, energy change 141 kJ/mol